Calculated reactions (electronic energies, gas phase; relative to separate molecules; closed-shell steps only)

reactant: CN=[C:1]=[NH:2].[SiH4:3]
product: C/N=[CH:1]/[NH:2][SiH3:3]
bonds: broken Si3-H4; formed C1-H4, N2-Si3
barrier: 33.2 ± 0.3 kcal/mol

reactant: C[N:1]=[C:2]=N.[SiH4:3]
product: C[N:1]([CH:2]=N)[SiH3:3]
bonds: broken Si3-H4; formed N1-Si3, C2-H4
barrier: 33.2 ± 0.3 kcal/mol

reactant: CN=C=[NH:1].[SiH4:2]
product: CN=C=[N:1][SiH3:2].[H:3][H:4]
bonds: broken N1-H3, Si2-H4; formed N1-Si2, H3-H4
barrier: 46.4 ± 0.4 kcal/mol

reactant: CN=[C:1]=[NH:2].[SiH4:3]
product: C/N=[C:1](/[NH2:2])[SiH3:3]
bonds: broken Si3-H4; formed C1-Si3, N2-H4
barrier: 59.7 ± 0.4 kcal/mol

reactant: N=[C:2]=[N:1]CS.[SiH4:3]
product: N=[CH:2][N:1](CS)[SiH3:3]
bonds: broken Si3-H4; formed N1-Si3, C2-H4
barrier: 34.3 ± 0.4 kcal/mol

reactant: SCN=[C:1]=[NH:2].[SiH4:3]
product: SC/N=[CH:1]/[NH:2][SiH3:3]
bonds: broken Si3-H4; formed C1-H4, N2-Si3
barrier: 34.5 ± 0.4 kcal/mol

reactant: N=C=NC[SH:1].[SiH4:2]
product: N=C=NC[S:1][SiH3:2].[H:3][H:4]
bonds: broken S1-H3, Si2-H4; formed S1-Si2, H3-H4
barrier: 49.8 ± 0.4 kcal/mol

reactant: C=CCCN=[C:1]=[NH:2].[SiH4:3]
product: C=CCC/N=[CH:1]/[NH:2][SiH3:3]
bonds: broken Si3-H4; formed C1-H4, N2-Si3
barrier: 33.8 ± 0.6 kcal/mol

reactant: C(C[CH:3]=[CH2:4])N=[C:1]=[NH:2].[SiH4:5]
product: C1C[CH:3]([CH3:4])[C:1]([NH:2][SiH3:5])=N1
bonds: broken Si5-H6; formed C1-C3, N2-Si5, C4-H6
barrier: 40.3 ± 0.6 kcal/mol

reactant: N=C=NCC[CH:1]=[CH2:2].[SiH4:3]
product: N=C=NCC[CH2:1][CH2:2][SiH3:3]
bonds: broken Si3-H4; formed C1-H4, C2-Si3
barrier: 50.5 ± 0.6 kcal/mol

reactant: C=CCC[N:1]=[C:2]=N.[SiH4:3]
product: C=CCC[NH:1][C:2](=N)[SiH3:3]
bonds: broken Si3-H4; formed N1-H4, C2-Si3
barrier: 63.7 ± 0.6 kcal/mol

reactant: [SiH4:3].c1ccc(CN=[C:1]=[NH:2])cc1
product: c1ccc(C/N=[CH:1]/[NH:2][SiH3:3])cc1
bonds: broken Si3-H4; formed C1-H4, N2-Si3
barrier: 34.7 ± 0.8 kcal/mol

reactant: [SiH4:5].c1cc(CN=[C:1]=[NH:2])[cH:4][cH:3]c1
product: C1=C[CH2:3][CH:4]2C(=C1)CN=[C:1]2[NH:2][SiH3:5]
bonds: broken Si5-H6; formed C1-C4, N2-Si5, C3-H6
barrier: 59.5 ± 0.8 kcal/mol

reactant: CC(=O)NCN=[C:1]=[NH:2].[SiH4:3]
product: CC(=O)NC/N=[CH:1]/[NH:2][SiH3:3]
bonds: broken Si3-H4; formed C1-H4, N2-Si3
barrier: 36.4 ± 0.6 kcal/mol

reactant: C[C:3](NCN=[C:1]=[NH:2])=[O:4].[SiH4:5]
product: C[CH:3]1NCN=[C:1]([NH:2][SiH3:5])[O:4]1
bonds: broken Si5-H6; formed C1-O4, N2-Si5, C3-H6
barrier: 47.6 ± 0.6 kcal/mol

reactant: CC(=O)NCN=C=[NH:1].[SiH4:2]
product: CC(=O)NCN=C=[N:1][SiH3:2].[H:3][H:4]
bonds: broken N1-H3, Si2-H4; formed N1-Si2, H3-H4
barrier: 52.5 ± 0.7 kcal/mol

reactant: C[C:1](NCN=C=N)=[O:2].[SiH4:3]
product: C[C:1](NCN=C=N)([OH:2])[SiH3:3]
bonds: broken Si3-H4; formed C1-Si3, O2-H4
barrier: 63.4 ± 0.6 kcal/mol

reactant: N=C=NC[CH:1]1C[O:2]1.[SiH4:3]
product: N=C=NC[CH2:1]C[O:2][SiH3:3]
bonds: broken C1-O2, Si3-H4; formed C1-H4, O2-Si3
barrier: 55.9 ± 0.6 kcal/mol

reactant: N=C=NCC1[CH2:1][O:2]1.[SiH4:3]
product: N=C=NCC([CH3:1])[O:2][SiH3:3]
bonds: broken C1-O2, Si3-H4; formed C1-H4, O2-Si3
barrier: 56.0 ± 0.6 kcal/mol

reactant: N=C=NC[CH:1]1C[O:2]1.[SiH4:3]
product: N=C=NC[CH:1](C[OH:2])[SiH3:3]
bonds: broken C1-O2, Si3-H4; formed C1-Si3, O2-H4
barrier: 71.0 ± 2.1 kcal/mol

reactant: CCCN=[C:1]=[NH:2].[SiH4:3]
product: CCC/N=[CH:1]/[NH:2][SiH3:3]
bonds: broken Si3-H4; formed C1-H4, N2-Si3
barrier: 32.7 ± 0.5 kcal/mol

reactant: CCC[N:1]=[C:2]=N.[SiH4:3]
product: CCC[N:1]([CH:2]=N)[SiH3:3]
bonds: broken Si3-H4; formed N1-Si3, C2-H4
barrier: 33.8 ± 0.5 kcal/mol

reactant: CCCN=C=[NH:1].[SiH4:2]
product: CCCN=C=[N:1][SiH3:2].[H:3][H:4]
bonds: broken N1-H3, Si2-H4; formed N1-Si2, H3-H4
barrier: 46.4 ± 0.5 kcal/mol

reactant: COC(=O)CN=[C:1]=[NH:2].[SiH4:3]
product: COC(=O)C/N=[CH:1]/[NH:2][SiH3:3]
bonds: broken Si3-H4; formed C1-H4, N2-Si3
barrier: 35.5 ± 0.6 kcal/mol

reactant: COC(=O)CN=[C:1]=[NH:2].[SiH4:3]
product: COC(=O)C/N=[C:1](/[NH2:2])[SiH3:3]
bonds: broken Si3-H4; formed C1-Si3, N2-H4
barrier: 61.2 ± 0.7 kcal/mol

reactant: COC(=O)C[N:1]=[C:2]=N.[SiH4:3]
product: COC(=O)C[NH:1][C:2](=N)[SiH3:3]
bonds: broken Si3-H4; formed N1-H4, C2-Si3
barrier: 67.9 ± 0.7 kcal/mol

reactant: C[N:3](C)C.C[S:2][CH2:1]N=C=N
product: C[N+:3](C)(C)[CH2:1]N=C=N.C[S-:2]
bonds: broken C1-S2; formed C1-N3
barrier: 63.6 ± 0.8 kcal/mol

reactant: CN(C)[CH3:3].N=[C:2]=[N:1]CCC(=O)O
product: CN(C)[CH2:3][C:2](=N)[NH:1]CCC(=O)O
bonds: broken C3-H4; formed N1-H4, C2-C3
barrier: 72.3 ± 0.8 kcal/mol

reactant: C[N:3](C)[CH3:4].N=C=NC[CH:1]=[CH2:2]
product: C[N:3](C)[CH:1](CN=C=N)[CH2:2][CH3:4]
bonds: broken N3-C4; formed C1-N3, C2-C4
barrier: 76.6 ± 0.7 kcal/mol

reactant: C[N:3](C)[CH3:2].NCCN=C=[NH:1]
product: C[NH:3]C.NCCN=C=[N:1][CH3:2]
bonds: broken N1-H4, C2-N3; formed N1-C2, H4-N3
barrier: 69.3 ± 0.7 kcal/mol

reactant: CN(C)[CH3:3].NCCN=[C:1]=[NH:2]
product: CN(C)[CH2:3]/[C:1](=N\CCN)[NH2:2]
bonds: broken C3-H4; formed C1-C3, N2-H4
barrier: 80.2 ± 0.7 kcal/mol